Calculated reactions, lowest barriers found (gas phase, electronic energies; products apart; closed-shell steps only)

reactant: N#CC(Br)=C=C1CC=NN1
product: N#C/C(Br)=C/C1=NN=CC1
barrier: 45.8 ± 0.7 kcal/mol
reaction energy: -19.7 ± 0.7 kcal/mol

reactant: N#CC(Br)=C=C1CC=NN1
product: N#CC(Br)=C=C1C[C]NN1
barrier: 76.2 ± 0.7 kcal/mol
reaction energy: 39.5 ± 0.7 kcal/mol

reactant: N#CC(Br)=C=C1CC=NN1
product: C=C[N-][NH+]=C=C=C(Br)C#N
barrier: 79.1 ± 2.1 kcal/mol
reaction energy: 51.7 ± 0.7 kcal/mol

reactant: CO/C(C)=C/CS
product: C=CC(=C)OC.S
barrier: 50.4 ± 0.5 kcal/mol
reaction energy: 18.9 ± 0.5 kcal/mol

reactant: CO/C(C)=C/CS
product: C[C@@H]1OC[C@H]1CS
barrier: 83.1 ± 0.5 kcal/mol
reaction energy: 3.1 ± 0.5 kcal/mol

reactant: C=C(C)N=C=CO
product: CC1(C)N=C1C=O
barrier: 42.5 ± 0.5 kcal/mol
reaction energy: -4.1 ± 0.5 kcal/mol

reactant: C=C(C)N=C=CO
product: CC1=N[C]C(O)C1
barrier: 43.8 ± 0.5 kcal/mol
reaction energy: 26.8 ± 2.1 kcal/mol

reactant: C=C(C)N=C=CO
product: C=C(C)/N=C/C=O
barrier: 48.4 ± 0.5 kcal/mol
reaction energy: -23.8 ± 0.5 kcal/mol

reactant: C=C(C)N=C=CO
product: C=C=C.N#CCO
barrier: 50.7 ± 0.6 kcal/mol
reaction energy: 7.8 ± 0.5 kcal/mol

reactant: C=C(C)N=C=CO
product: CC(C)=NC#CO
barrier: 80.8 ± 0.5 kcal/mol
reaction energy: 6.9 ± 0.5 kcal/mol

reactant: S=C1CC2=C1OO2
product: O=C1CC(=S)C1=O
barrier: 4.2 ± 2.2 kcal/mol
reaction energy: -128.7 ± 0.5 kcal/mol

reactant: N=C(CP)ON
product: NO/C(N)=C/P
barrier: 63.2 ± 0.4 kcal/mol
reaction energy: 7.4 ± 0.4 kcal/mol

reactant: N=C(CP)ON
product: N#CCP.NO
barrier: 63.5 ± 0.4 kcal/mol
reaction energy: 10.7 ± 0.4 kcal/mol

reactant: N=C(CP)ON
product: N=C1CP1.NO
barrier: 73.1 ± 0.4 kcal/mol
reaction energy: 37.5 ± 0.5 kcal/mol

reactant: OCC1=C(PS)OO1
product: O=C(CO)C(=O)PS
barrier: 13.2 ± 2.1 kcal/mol
reaction energy: -85.1 ± 0.6 kcal/mol